Partners for Nc1ccc(/C=C/CCl)cc1: lowest computed barriers found (electronic energies, gas phase; relative to the pair in contact; products in contact; ±0.8 kcal/mol)

methanethiolate: C=CC(SC)c1ccc(N)cc1.[Cl-], barrier 12.8 kcal/mol, ΔE -27.8 kcal/mol
chloride: C=CC(Cl)c1ccc(N)cc1.[Cl-], barrier 25.8 kcal/mol, ΔE +1.9 kcal/mol
bromide: C=CC(Br)c1ccc(N)cc1.[Cl-], barrier 26.5 kcal/mol, ΔE +7.5 kcal/mol
ammonium: N.[NH3+]c1ccc(/C=C/CCl)cc1, barrier 0.5 kcal/mol, ΔE -2.2 kcal/mol
fluoride: F.Nc1ccc([CH-]/C=C\Cl)cc1, barrier 7.3 kcal/mol, ΔE +6.5 kcal/mol